Computed reactions, easiest found (gas phase, no zero-point energy; closed-shell steps only; ±2 kJ/mol)

**CC(C)(C)c1ccccn1**
  CC1(C)CC12C=CCC=N2   barrier 333 kJ/mol, ΔE 161 kJ/mol
**[SiH3]c1cccnc1**
  [SiH2]=C1C=CCN=C1   barrier 320 kJ/mol, ΔE 179 kJ/mol  ([1,5] hydrogen shift)
  C1=NC2[SiH2]C2=CC1   barrier 421 kJ/mol, ΔE 226 kJ/mol
  [SiH3]C1C=C=CN=C1   barrier 475 kJ/mol, ΔE 309 kJ/mol